Computed reactant, transition state and product (gas phase, no zero-point energy; ±2 kJ/mol)

CC/C=N/C(N)O → CC/C=N/C=O.N (loss of ammonia)

Reactant (Å):
C 1.4 1.6 1.8
C 1.5 0.3 1.1
C 0.4 0.2 0.0
N -0.5 -0.7 0.0
C -1.5 -0.7 -1.0
N -1.5 -2.0 -1.6
O -1.3 0.3 -2.0
H 1.5 2.5 1.2
H 0.5 1.7 2.4
H 2.2 1.7 2.6
H 1.4 -0.6 1.7
H 2.5 0.2 0.6
H 0.4 1.0 -0.7
H -2.4 -0.4 -0.5
H -1.3 -2.7 -0.8
H -2.4 -2.2 -2.0
H -0.8 -0.2 -2.7

Transition state (Å), 161 kJ/mol above it:
C -2.0 0.6 -1.6
C -1.2 -0.7 -1.4
C 0.1 -0.4 -0.7
N 0.3 -0.8 0.5
C 1.6 -0.4 1.0
N 1.4 0.3 2.4
O 2.3 0.6 0.4
H -1.4 1.3 -2.2
H -2.3 1.1 -0.7
H -2.9 0.4 -2.2
H -1.8 -1.4 -0.8
H -1.0 -1.1 -2.3
H 0.8 0.3 -1.2
H 2.2 -1.3 1.2
H 1.9 -0.0 3.1
H 0.4 0.3 2.6
H 1.9 1.1 1.7

Product (Å), at +22 kJ/mol:
C -1.9 0.7 -1.9
C -1.3 -0.6 -1.4
C 0.2 -0.4 -1.0
N 0.6 -0.7 0.2
C 1.9 -0.4 0.4
N 1.2 0.2 3.3
O 2.4 0.7 0.2
H -1.3 1.1 -2.7
H -1.9 1.4 -1.1
H -2.9 0.5 -2.3
H -1.8 -1.0 -0.5
H -1.3 -1.4 -2.2
H 0.9 -0.1 -1.8
H 2.5 -1.2 0.9
H 1.0 0.3 4.2
H 0.3 -0.0 2.8
H 1.6 1.0 2.9

Changing bonds at start, saddle and product (Å; atoms numbered as listed): C5-N6 1.44, 1.54, 2.96; O7-H17 0.96, 1.39, 2.82; N6-H17 2.26, 1.19, 1.01


C=C1[C@H](C)[C@]1(N)SC → C=CC(C)C(=N)SC

Reactant (Å):
C -0.3 -2.4 -1.4
C 0.0 -1.3 -0.7
C 0.8 -0.7 0.3
C 0.4 -0.8 1.8
C -0.0 0.1 -0.7
N 0.7 1.0 -1.6
S -1.6 0.8 -0.2
C -1.0 2.3 0.6
H -1.0 -2.4 -2.2
H 0.0 -3.4 -1.0
H 1.9 -0.6 0.1
H -0.7 -0.8 1.9
H 0.8 -1.8 2.2
H 0.8 -0.0 2.4
H 0.2 1.0 -2.5
H 1.6 0.6 -1.8
H -1.9 2.9 0.8
H -0.3 2.8 -0.0
H -0.5 2.1 1.6

Transition state (Å), 198 kJ/mol above it:
C -0.3 -2.6 -0.4
C 0.7 -1.8 -0.6
C 0.9 -0.4 0.2
C 0.2 -0.4 1.6
C 0.4 0.4 -0.9
N 1.0 0.2 -2.0
S -1.2 1.2 -0.9
C -1.1 2.4 0.4
H -1.1 -2.4 0.3
H -0.4 -3.5 -0.9
H 2.0 -0.2 0.3
H -0.9 -0.4 1.4
H 0.5 -1.3 2.1
H 0.5 0.5 2.1
H 0.6 0.5 -2.9
H 1.4 -0.8 -1.9
H -2.0 2.9 0.4
H -0.3 3.2 0.1
H -0.9 2.0 1.3

Product (Å), at -112 kJ/mol:
C -0.3 -2.8 0.2
C 0.3 -1.8 -0.4
C 0.9 -0.6 0.2
C 0.7 -0.6 1.8
C 0.4 0.7 -0.4
N 1.3 1.6 -0.6
S -1.3 0.7 -0.7
C -1.5 2.4 -1.2
H -0.5 -2.8 1.3
H -0.7 -3.7 -0.4
H 2.0 -0.6 0.1
H -0.4 -0.5 2.0
H 1.1 -1.5 2.2
H 1.2 0.3 2.2
H 0.8 2.4 -1.0
H 0.5 -1.9 -1.5
H -2.6 2.5 -1.4
H -1.0 2.6 -2.1
H -1.3 3.1 -0.4

Bond lengths, start to saddle to product (Å; atoms in order): C2-C5 1.47, 2.29, 2.50; N6-H16 1.01, 1.10, 3.70; C2-H16 2.69, 1.76, 1.08